Isomers by computed energy, kcal/mol (gas phase, no zero-point energy; best shapes found; from a machine-learned potential)

isomer,energy
CN1CC(=O)C=N1,0
C=C1OC=NN1C,8 ± 1
C=N/N=C/C(=C)O,16 ± 1
C=C(C=O)/N=N/C,23 ± 1
C/N=N/C1CC1=O,44 ± 1
C#CC(O)/N=N/C,47 ± 1
C=NNC1OC1=C,47 ± 1
C=C1OC1/N=N/C,51 ± 1
C=C1O/C1=N/NC,59 ± 1

isomer,energy
C1CC2=NCCC2=N1,0
C1=NC2=C(C1)NCC2,11 ± 1
[C-]#[N+]CCC1=NCC1,37 ± 1
C1=N[C@]23CCN2[C@@H]3C1,37 ± 1
C1CN2[C@H]3C1=NC[C@H]32,52 ± 1
C/C=N\C1=C=NCC1,75 ± 2

isomer,energy
CC(=C=S)[Si](C)(C)C,0
C[Si](C)(C)/C=C1/CS1,12 ± 1
CSC#C[Si](C)(C)C,12 ± 1

isomer,energy
CCC=S,0
C=CSC,2 ± 1
[CH2-]/[S+]=C/C,37 ± 1

isomer,energy
CC(C=O)C(=N)N=C=O,0
C/C(C=O)=C1\NNC1=O,38 ± 1
CC(C=O)C1=NNC1=O,45 ± 1
C[C@H](C=O)[C@]12NN1C2=O,81 ± 1

isomer,energy
COP(=O)(/C=C/Cl)OC,0
COP(O)(=C=CCl)OC,47 ± 1
COP1(O)(/C=C/Cl)CO1,51 ± 1
COP1(O)(OC)C=C1Cl,57 ± 1